[4+2] cycloaddition, calculated barrier and reaction energy (gas phase, no zero-point energy; relative to separate molecules; machine-learned potential, ±0.8 kcal/mol)

barrier, reaction energy in kcal/mol
C=CC(N)CO.N=NC(=S)C=O | N[C@H](CO)[C@@H]1CNN=C(C=O)S1 | 8.8 | -54.1
C/C=C\C=S.C=C=C/N=C\O | C=C1C=N[C@H](O)[C@H](C=S)[C@@H]1C | 19.7 | -49.3
C/C=C\C=S.C=C=C/N=C\O | C=C1C=N[C@H](O)S[C@H]1/C=C\C | 14.3 | -43.6
C/C=C\C=S.C=C=C/N=C\O | C=C1C=N[C@H](O)[C@H](C)[C@@H]1C=S | 21.2 | -49.4
C=C1C=CC1=C.CC=C1CNC1 | C=C1C2=C[C@H]1[C@H](C)C1(CNC1)C2 | 35.5 | 0.8
C=C=C=C(N)N.CC/N=C(\C)S | CCN1C(N)(N)C#CCC1(C)S | 30.1 | 17.5
C=C1C=CC1=C.CC=C1CNC1 | C=C1C2=C[C@H]1C1(CNC1)[C@@H](C)C2 | 33.2 | 0.3
C/C=C\C=S.C=CSCBr | C[C@H]1C=CSC[C@@H]1SCBr | 16.9 | -42.7
ClC1=CCN=C1.NC=C=NCF | N[C@H]1/C(=N/CF)N2C=C(Cl)[C@H]1C2 | 24.9 | -26.8
OC#C/N=C/Br.S=C1CCOO1 | OC1=C=N[C@H](Br)S[C@]12CCOO2 | 23.3 | -17.8